Computed activation energies (gas phase, electronic energies; relative to separate molecules; from a machine-learned potential, ±9 kJ/mol)

From FC(F)(F)OC1CS1.[SiH4]

| product | barrier (kJ/mol) | kind |
|---|---|---|
| FC(F)(F)OC([SiH3])CS | 217 |  |
| FC(F)(F)OC(S)C[SiH3] | 278 |  |